Computed reactions, easiest found (gas phase, no zero-point energy; products apart; closed-shell steps only)

Reactant: C[C@H]1S[C@H]2CC1=C(Cl)O2
Product: C/C=C(\CC=S)C(=O)Cl
Barrier: 6.8 ± 0.6 kcal/mol
Reaction energy: -41.4 ± 0.7 kcal/mol

Reactant: C/C(Br)=C(\C)C12[BH2-][S+]1C2C
Product: C/C(Br)=C(\C)[C@H]1BS[C@@H]1C
Barrier: 37.7 ± 0.7 kcal/mol
Reaction energy: -18.6 ± 0.7 kcal/mol

Reactant: C/C(Br)=C(\C)C12[BH2-][S+]1C2C
Product: C=C[S+]1[BH2-]/C1=C(\C)C(C)Br
Barrier: 57.0 ± 0.7 kcal/mol
Reaction energy: 14.0 ± 0.7 kcal/mol

Reactant: C/C(Br)=C(\C)C12[BH2-][S+]1C2C
Product: C=C(Br)/C(C)=C1/[BH2-][SH+]C1C
Barrier: 60.4 ± 0.7 kcal/mol
Reaction energy: 15.2 ± 0.7 kcal/mol

Reactant: C/C(Br)=C(\C)C12[BH2-][S+]1C2C
Product: CC1=[S+][BH2-]/C1=C(\C)C(C)Br
Barrier: 64.3 ± 0.7 kcal/mol
Reaction energy: -0.6 ± 0.7 kcal/mol

Reactant: C/C(Br)=C(\C)C12[BH2-][S+]1C2C
Product: Br.C=C=C(C)C12[BH2-][S+]1C2C
Barrier: 71.0 ± 0.8 kcal/mol
Reaction energy: 32.1 ± 0.7 kcal/mol

Reactant: CC12N=C(CCN1)CO2
Product: C=C1COC(C)=N1.C=N
Barrier: 11.1 ± 0.6 kcal/mol
Reaction energy: -16.2 ± 0.6 kcal/mol

Reactant: CC12N=C(CCN1)CO2
Product: CC1=NCCC(=N)CO1
Barrier: 31.5 ± 0.6 kcal/mol
Reaction energy: -35.3 ± 0.6 kcal/mol

Reactant: CC12N=C(CCN1)CO2
Product: CC12NCCC(=CO1)N2
Barrier: 81.1 ± 2.1 kcal/mol
Reaction energy: -2.9 ± 0.6 kcal/mol

Reactant: O=C(/N=C(\O)Cl)C(O)(F)C=S
Product: O=C(Cl)/N=C(\O)C(O)(F)C=S
Barrier: 3.3 ± 0.8 kcal/mol
Reaction energy: -4.3 ± 0.8 kcal/mol

Reactant: C[C@H]1[C@@H](Cl)[C@]1(Cl)C(=S)Br
Product: C[C@@H]1SC(Br)=C(Cl)[C@@H]1Cl
Barrier: 38.9 ± 2.1 kcal/mol
Reaction energy: -25.4 ± 0.7 kcal/mol

Reactant: C=C1C=C(Cl)C1N
Product: C=C=C/C(Cl)=C/N
Barrier: 30.5 ± 0.5 kcal/mol
Reaction energy: -1.1 ± 0.5 kcal/mol

Reactant: C=C1C=C(Cl)C1N
Product: C=C=C/C(Cl)=C\N
Barrier: 45.9 ± 0.5 kcal/mol
Reaction energy: 2.2 ± 0.5 kcal/mol

Reactant: C=C1C=C(Cl)C1N
Product: C=C(C=N)/C=C/Cl
Barrier: 54.5 ± 0.5 kcal/mol
Reaction energy: -13.1 ± 0.5 kcal/mol

Reactant: C=C1C=C(Cl)C1N
Product: NC1=C(Cl)[C@H]2C[C@@H]12
Barrier: 75.1 ± 0.5 kcal/mol
Reaction energy: 11.6 ± 0.5 kcal/mol

Reactant: C=C1C=C(Cl)C1N
Product: C[C@]12C=C(Cl)[C@H]1N2
Barrier: 75.6 ± 0.6 kcal/mol
Reaction energy: 24.1 ± 0.5 kcal/mol

Reactant: C=C1C=C(Cl)C1N
Product: CC1=CC(Cl)=C1N
Barrier: 84.3 ± 0.5 kcal/mol
Reaction energy: 27.8 ± 0.5 kcal/mol

Reactant: C=C1C=C(Cl)C1N
Product: C=C1C[C@]2(Cl)N[C@H]12
Barrier: 87.0 ± 0.5 kcal/mol
Reaction energy: 13.7 ± 0.5 kcal/mol

Reactant: CC(=C=S)C1(C)CC1
Product: CC1=C(C)C(=S)CC1
Barrier: 44.0 ± 0.6 kcal/mol
Reaction energy: -39.5 ± 0.6 kcal/mol

Reactant: CC(=C=S)C1(C)CC1
Product: CC#CS.CC1=CC1
Barrier: 72.8 ± 0.6 kcal/mol
Reaction energy: 61.9 ± 0.6 kcal/mol

Reactant: CC(=C=S)C1(C)CC1
Product: CC(=S)C(C)=C1CC1
Barrier: 87.9 ± 0.6 kcal/mol
Reaction energy: 2.0 ± 0.6 kcal/mol

Reactant: CC1=C(N)COC(O)(CO)S1
Product: C=C(N)C(C)=S.O=C(O)CO
Barrier: 31.3 ± 0.8 kcal/mol
Reaction energy: 0.4 ± 0.8 kcal/mol

Reactant: CC1=C(N)COC(O)(CO)S1
Product: C/C(S)=C(\N)COC(=O)CO
Barrier: 37.4 ± 0.8 kcal/mol
Reaction energy: -7.5 ± 0.8 kcal/mol

Reactant: CC1=C(N)COC(O)(CO)S1
Product: CC(=S)C(N)COC(=O)CO
Barrier: 39.2 ± 0.8 kcal/mol
Reaction energy: -5.3 ± 0.8 kcal/mol

Reactant: CC1=C(N)COC(O)(CO)S1
Product: C/C(SC(=O)CO)=C(\N)CO
Barrier: 42.0 ± 0.8 kcal/mol
Reaction energy: -4.2 ± 0.8 kcal/mol

Reactant: CC1=C(N)COC(O)(CO)S1
Product: CC1=C(N)CO/C(=C\O)S1.O
Barrier: 68.2 ± 0.8 kcal/mol
Reaction energy: 17.8 ± 0.8 kcal/mol

Reactant: CCC([SiH3])C(C)(C)CN
Product: CCC([SiH2]N)C(C)(C)C
Barrier: 78.1 ± 0.6 kcal/mol
Reaction energy: -29.7 ± 0.6 kcal/mol

Reactant: CCC([SiH3])C(C)(C)CN
Product: CC(C)=CN.CCC[SiH3]
Barrier: 101.5 ± 0.6 kcal/mol
Reaction energy: 14.0 ± 0.6 kcal/mol

Reactant: CCC([SiH3])C(C)(C)CN
Product: C=N.CCC([SiH3])C(C)C
Barrier: 102.8 ± 0.6 kcal/mol
Reaction energy: 21.5 ± 0.6 kcal/mol

Reactant: CCC(=[OH+])[B-](C)(Cl)CC
Product: CCC(O)(CC)B(C)Cl
Barrier: 9.2 ± 0.6 kcal/mol
Reaction energy: -11.8 ± 0.6 kcal/mol

Reactant: CCC(=[OH+])[B-](C)(Cl)CC
Product: C.CCB(Cl)C(=O)CC
Barrier: 28.6 ± 0.7 kcal/mol
Reaction energy: 2.6 ± 0.6 kcal/mol

Reactant: CCC(=[OH+])[B-](C)(Cl)CC
Product: C=C(C)O.CCB(C)Cl
Barrier: 54.2 ± 0.6 kcal/mol
Reaction energy: 4.3 ± 0.6 kcal/mol

Reactant: C=C1OCC(C)S1
Product: C=CCOC(C)=S
Barrier: 58.0 ± 0.5 kcal/mol
Reaction energy: 6.6 ± 0.5 kcal/mol

Reactant: CCC/C(C)=C(\S)Cl
Product: CCCC(C)C(=S)Cl
Barrier: 50.3 ± 0.6 kcal/mol
Reaction energy: -4.6 ± 0.6 kcal/mol

Reactant: CCC/C(C)=C(\S)Cl
Product: CCCC(C)=C=S.Cl
Barrier: 51.5 ± 0.6 kcal/mol
Reaction energy: 17.2 ± 0.6 kcal/mol

Reactant: CCC/C(C)=C(\S)Cl
Product: CC/C=C(/C)C(=S)Cl.[H][H]
Barrier: 57.2 ± 0.6 kcal/mol
Reaction energy: 31.4 ± 0.6 kcal/mol

Reactant: CCC/C(C)=C(\S)Cl
Product: C=C.C=C(C)C(S)Cl
Barrier: 61.5 ± 0.6 kcal/mol
Reaction energy: 28.9 ± 0.6 kcal/mol

Reactant: CCC/C(C)=C(\S)Cl
Product: C=C(C)C(=S)Cl.CC
Barrier: 63.7 ± 0.6 kcal/mol
Reaction energy: 16.3 ± 0.6 kcal/mol

Reactant: CCC/C(C)=C(\S)Cl
Product: CCC/C(S)=C(\C)Cl
Barrier: 120.0 ± 2.1 kcal/mol
Reaction energy: -2.4 ± 0.6 kcal/mol